[1,3] hydrogen shift, calculated (electronic energies, gas phase; closed-shell steps only; machine-learned potential)

(barrier, reaction energy; kcal/mol)
NC(=O)C/C(CCO)=N/O>>N=C(O)C/C(CCO)=N/O  48.0 ± 0.7  +13.1 ± 0.7
C#C[C@H](N[C@H]1BN1)SC>>C#C[C@H]([NH2+][C@H]1[BH-]=N1)SC  50.6 ± 0.6  +28.4 ± 0.6
CS(=O)C/C(CN)=N/O>>C[S+](O)/C=C(/CN)[N-]O  52.0 ± 0.6  +23.0 ± 0.6
C[C@H]1OCO[C@@H](C(N)=O)S1>>C[C@H]1OCO[C@@H](C(=N)O)S1  53.0 ± 0.7  +12.3 ± 0.7
CS(=O)C/C(=N\O)C(N)=O>>CS(=O)C/C(=N\O)C(=N)O  53.2 ± 0.7  +17.8 ± 0.7
CN1CCNC1=O>>CN1CCN=C1O  56.3 ± 0.5  +17.4 ± 0.5
CS(=O)(=O)C/C=N\O>>CS(=O)(O)=C/C=N\O  58.5 ± 0.6  +38.9 ± 0.6
CC(=O)C/C=N/O>>CC(=O)/C=C/NO  61.4 ± 0.5  +7.4 ± 0.5
C=N[C@H](N=O)[C@](C)(F)SCC>>C=N/C(=N/O)C(C)(F)SCC  63.5 ± 0.8  -15.5 ± 0.8
CS(=O)(=O)C/C(F)=N\O>>C=S(=O)(O)C/C(F)=N\O  65.1 ± 0.6  +46.8 ± 0.6
CC/C(CF)=N\O>>CC/C(=C\F)NO  65.3 ± 0.5  +15.5 ± 0.5
CC(=O)C/C(C[SiH3])=N\O>>C/C(O)=C/C(C[SiH3])=N\O  65.8 ± 0.6  +4.8 ± 0.6
CC(=O)CC/C(CCO)=N/O>>C/C(O)=C\C/C(CCO)=N/O  67.9 ± 0.8  +11.2 ± 0.8
CC/C=N/O>>C/C=C/NO  69.5 ± 0.3  +13.1 ± 0.3
C/C(=N\O)C(C)C>>CC(C)=C(C)NO  70.1 ± 0.5  +15.4 ± 0.5
COC(=O)/C(C)=N\O>>C=C(NO)C(=O)OC  72.4 ± 0.6  +12.0 ± 0.6
C/C(=N/O)C(=O)O>>CC(N=O)C(=O)O  75.0 ± 0.5  +16.9 ± 0.5
N#CCC/C=N/O>>N#CCCCN=O  76.3 ± 0.5  +15.2 ± 0.5
O/N=C/Cc1ccco1>>O=NCCc1ccco1  76.9 ± 0.6  +15.4 ± 0.6
CSC/C(=N\O)OC(F)(F)F>>CSCC(N=O)OC(F)(F)F  79.6 ± 0.8  +18.2 ± 0.8
COC/C(CCCl)=N\O>>COCC(CCCl)N=O  80.9 ± 0.6  +16.9 ± 0.6
O/N=C(/CCl)CBr>>O=NC(CCl)CBr  81.9 ± 0.5  +17.6 ± 0.5
NC/C(=N/O)C1CCC1>>NCC(N=O)C1CCC1  82.8 ± 0.6  +17.2 ± 0.6
CCC/C(CC(=O)O)=N/O>>CCCC(CC(=O)O)N=O  83.7 ± 0.7  +17.1 ± 0.7
N#CC/C(=N\O)C1CCC1>>N#CCC(N=O)C1CCC1  84.2 ± 0.7  +18.3 ± 0.7